Calculated reactions, lowest barriers found (electronic energies, gas phase; products apart; closed-shell steps only; machine-learned potential)

CN1[C@H]2C[C@H]2[C@]1(Br)/N=C(/N)O
- Br.CN1/C(=N/C(N)=O)[C@@H]2C[C@@H]21: barrier 30 ± 3 kJ/mol   reaction energy 5 ± 3 kJ/mol  (loss of hydrogen bromide)
- C[N+]1=CCCC1(Br)/N=C(/N)[O-]: barrier 131 ± 3 kJ/mol   reaction energy -89 ± 3 kJ/mol
- C=N[C@H]1C[C@H]1/C(Br)=N\[C@H](N)O: barrier 245 ± 3 kJ/mol   reaction energy 51 ± 3 kJ/mol
- CN1[C@H]2C[C@H]2[C@]1(Br)NC(=N)O: barrier 253 ± 3 kJ/mol   reaction energy 56 ± 3 kJ/mol  ([1,3] hydrogen shift)
N#CC1=NCNC1
- C=[NH+][CH2-].N#CC#N: barrier 235 ± 2 kJ/mol   reaction energy 254 ± 2 kJ/mol  (retro-[3+2] cycloaddition)
- C=NC(C#N)C=N: barrier 271 ± 2 kJ/mol   reaction energy 63 ± 2 kJ/mol
- N#CC1=NC[NH2+][CH-]1: barrier 293 ± 2 kJ/mol   reaction energy 156 ± 2 kJ/mol  ([1,2] hydrogen shift)
- C=NC/N=C/C#N: barrier 327 ± 2 kJ/mol   reaction energy 81 ± 2 kJ/mol
O=C=C=C=C(Br)/N=N/[SiH3]
- O=C=C=C1C(Br)=NN1[SiH3]: barrier 73 ± 3 kJ/mol   reaction energy -43 ± 3 kJ/mol  (ring closure (ring of 4))
CC1=CS[Si]1(C)C
- CC(C=S)=[Si](C)C: barrier 177 ± 2 kJ/mol   reaction energy 169 ± 2 kJ/mol  (ring opening)
- C#CC.C[Si](C)=S: barrier 188 ± 2 kJ/mol   reaction energy 164 ± 2 kJ/mol  (retro-[2+2] cycloaddition)
- C=[Si](C)S/C=C/C: barrier 334 ± 2 kJ/mol   reaction energy 149 ± 2 kJ/mol
- C=C(C=S)[SiH](C)C: barrier 362 ± 2 kJ/mol   reaction energy 109 ± 2 kJ/mol
CC/C(=C\C=O)OC
- C/C=C(/C=C\O)OC: barrier 128 ± 1 kJ/mol   reaction energy 38 ± 1 kJ/mol  ([1,5] hydrogen shift)
- CCC(=O)C(C)C=O: barrier 301 ± 1 kJ/mol   reaction energy -67 ± 1 kJ/mol  ([1,3] shift of a group)
- CCC(=C=CO)OC: barrier 310 ± 1 kJ/mol   reaction energy 109 ± 1 kJ/mol  ([1,3] hydrogen shift)
- C=C(/C=C\OC)OC: barrier 334 ± 1 kJ/mol   reaction energy 105 ± 1 kJ/mol  ([1,5] shift of a group)
- COC1=CC(O)CC1: barrier 369 ± 1 kJ/mol   reaction energy -12 ± 1 kJ/mol
C/C=C/CC(N)=S
- C/C=C/CC(=N)S: barrier 168 ± 2 kJ/mol   reaction energy 45 ± 2 kJ/mol  ([1,3] hydrogen shift)
- C/C=C/C=C(\N)S: barrier 230 ± 2 kJ/mol   reaction energy 51 ± 2 kJ/mol  ([1,3] hydrogen shift)
- C=CCC.N=C=S: barrier 239 ± 2 kJ/mol   reaction energy 81 ± 2 kJ/mol
- C=C[C@H]1C[C@]1(N)S: barrier 257 ± 2 kJ/mol   reaction energy 113 ± 2 kJ/mol
- CC1CCC(=S)N1: barrier 301 ± 9 kJ/mol   reaction energy -63 ± 2 kJ/mol